Lowest calculated barriers found (gas phase, electronic energies; relative to separate molecules; products apart, ions in contact; closed-shell steps only; ±0.6 kcal/mol)

reaction, barrier, reaction energy (kcal/mol)
N#CC(N)[CH-]c1ccco1 >> N/C=C/c1ccco1.[C-]#N  12.5  -17.6
C#CCC/C=[NH+]/[BH2-]O >> C=C=C[NH+]([BH2-]O)C=C  46.1  +14.5
C#CCC/C=[NH+]/[BH2-]O >> C#CCC/C=N/BO.[H][H]  49.0  +2.3
C#CCC/C=[NH+]/[BH2-]O >> C#CCCCNBO  75.8  -41.1
C/N=C1\CC(C)CCO1 >> C=CC(C)CC(=O)NC  65.7  -9.1
C/N=C1\CC(C)CCO1 >> C=CCCOC(=C)NC  68.7  +24.3
C/N=C1\CC(C)CCO1 >> C=CC(C)C/C(O)=N\C  76.9  +5.3
C/N=C1\CC(C)CCO1 >> C=CCCO/C(C)=N/C  109.3  +14.1
CSC#CN(C)CN >> C=N.CN=C=CSC  40.6  +10.0
CSC#CN(C)CN >> C=N.CNC#CSC  65.3  +21.9
CSC#CN(C)CN >> CS/C=C1/NCN1C  76.2  -10.3
ClC1=CNCN1.NC12CP1CO2 >> COC1(N)CP1N1C=C(Cl)NC1  55.8  -22.2
CC/N=C(\C)[SiH](S)CN >> CCN/C(C)=[Si](/S)CN  52.7  +22.3
CC/N=C(\C)[SiH](S)CN >> CCN1[C@@H](C)[Si@]1(S)CN  59.0  +6.5
CC/N=C(\C)[SiH](S)CN >> C=C.CC(=N)[SiH](S)CN  70.1  +22.9
CC/N=C(\C)[SiH](S)CN >> C.C=NC(=C)[SiH](S)CN  79.2  +23.2
C=C(C)N(C)CN(N)C(=S)Br >> CN(CN=C=S)C(C)(Br)CN  72.4  -30.1
CO/C(O)=C(/C)Br >> CC(Br)=C=O.CO  42.6  +17.9
CO/C(O)=C(/C)Br >> CC(C)(Br)C(=O)O  67.2  -40.5
CO/C(O)=C(/C)Br >> Br.C=C=C(O)OC  75.0  +34.8
C=CCC(=S)N(C)CO >> C=CC/C(S)=N\C.C=O  33.7  +31.8
C=CCC(=S)N(C)CO >> C=C/C=C(\S)N(C)CO  56.8  +14.0
C=CCC(=S)N(C)CO >> C=CCC(=S)NC.C=O  57.6  +16.8
C=CCC(=S)N(C)CO >> CN1COCCCC1=S  70.3  -9.6
C=CCC(=S)N(C)CO >> CN(CO)C1=CCCS1  70.5  -3.7
C=CCC(=S)N(C)CO >> CC1CC(=S)N(CO)C1  85.5  -25.6
C#CN([SiH3])C1(NC)CN1C >> C#C/N=C(/CN(C)[SiH3])NC  14.2  -23.2
C#CN([SiH3])C1(NC)CN1C >> C/N=C1/CN1C.C=C=N[SiH3]  38.2  +9.1
C#CN([SiH3])C1(NC)CN1C >> C/N=C(/CC=C=N[SiH3])NC  51.5  -41.0
C#CN([SiH3])C1(NC)CN1C >> C=C=N[SiH3].CNC1=CN1C  60.1  +41.7
C#CN([SiH3])C1(NC)CN1C >> C=C(NC)N(C)C=C=N[SiH3]  64.6  -24.5
C#CN([SiH3])C1(NC)CN1C >> CNC1=NC([SiH3])=CCN1C  68.7  -50.6
C=C[C@@H]1[C@H]2S[C@@H](CBr)CON12 >> C=CC1=N[C@@H]1S[C@H](CO)CBr  61.1  -24.6
CSN(C)OC=N >> C=NSC.NC=O  31.3  -33.7
CSN(C)OC=N >> CN=O.CSC=N  60.0  +16.0